Loss of water, calculated (gas phase, electronic energies; products apart; closed-shell steps only; from a machine-learned potential)

barrier, reaction energy in kcal/mol
- COB(O)O → O.OB1CO1: 92 ± 1, 73 ± 1
- C=C[C@]1(O)N[C@H](Cl)[C@]1(C)O → C=CC1=N[C@H](Cl)[C@]1(C)O.O: 60 ± 1, 11 ± 1
- CC1B/C1=C(\O)SN(C)O → C=NS/C(O)=C1/BC1C.O: 53 ± 2, -22 ± 1
- OCCC(C=S)NO → C=CC(C=S)NO.O: 72 ± 1, 15 ± 1
- CC1[SiH2]CSC=C1O → CC1C#CSC[SiH2]1.O: 75 ± 1, 50 ± 1
- CC(C)(O)P(N)F → C=C(C)P(N)F.O: 71 ± 1, 16 ± 1
- CC1(O)NCNN1 → CC1=NCNN1.O: 40 ± 1, 6 ± 1
- CC([C@H](N)O)[C@H](N)O → C[C@@H](C=N)[C@H](N)O.O: 60 ± 1, 14 ± 1
- C=C[C@]1(O)N[C@H](Cl)[C@]1(C)O → C=C[C@]1(O)N[C@H](Cl)C1=C.O: 79 ± 1, 20 ± 1
- CO[C@H](O)[C@@H](O)OC → CO[C@@H]1O[C@H]1OC.O: 59 ± 1, 32 ± 1